Easiest reactions found, calculated (gas phase, electronic energies; reactants and products apart)

**CC(=O)C(C)(O)C(C)=C=O**

| product | barrier (kcal/mol) | reaction energy (kcal/mol) | kind |
|---|---|---|---|
| CC#CO.CC(=O)C(C)=O | 47.4 ± 0.4 | 45.2 ± 0.4 |  |
| C=C1OC(=O)[C@H](C)[C@@]1(C)O | 65.9 ± 0.4 | -16.9 ± 0.4 |  |
| CC(=O)C(C)=O.CC=C=O | 66.4 ± 0.4 | 16.2 ± 0.4 |  |
| C=C1C(=O)O[C@H](C)[C@]1(C)O | 69.8 ± 2.0 | -15.7 ± 0.4 |  |
| C=C(O)C(C)(O)C(C)=C=O | 73.1 ± 0.4 | 13.3 ± 0.4 | [1,3] hydrogen shift |
| C=C(C(C)=O)C(C)=C=O.O | 75.6 ± 0.4 | 9.5 ± 0.4 | loss of water |

**O[C@H]1C=C2C[C@H](SS2)S1**

| product | barrier (kcal/mol) | reaction energy (kcal/mol) | kind |
|---|---|---|---|
| O=C/C=C1\CC(S)SS1 | 35.6 ± 2.1 | -15.8 ± 0.6 |  |
| C=C(/C=C\O)SSC=S | 38.1 ± 0.7 | 2.3 ± 0.7 |  |
| OC1=CC(=S)CC(S)S1 | 42.0 ± 0.6 | -16.6 ± 0.6 |  |

**CC(N)(O)C(=N)CO**

| product | barrier (kcal/mol) | reaction energy (kcal/mol) | kind |
|---|---|---|---|
| CC(=O)C(=N)CO.N | 40.4 ± 0.6 | 9.9 ± 0.6 | loss of ammonia |
| CC(=N)C(=N)CO.O | 56.2 ± 0.6 | 12.2 ± 0.6 | loss of water |
| C=C(N)C(=N)CO.O | 57.7 ± 0.6 | 14.9 ± 0.6 | loss of water |
| CC(N)(O)/C(N)=C\O | 69.0 ± 0.6 | 1.1 ± 0.6 | [1,3] hydrogen shift |
| CC(N)=O.N=CCO | 73.6 ± 0.6 | 2.7 ± 0.6 |  |

**C=CNC(C)F.N#COCBr**

| product | barrier (kcal/mol) | reaction energy (kcal/mol) | kind |
|---|---|---|---|
| C=CN(C(=N)OCBr)C(C)F | 48.0 ± 0.8 | -25.9 ± 0.8 | addition |
| C=CNC(F)CC(=N)OCBr | 90.8 ± 0.8 | -28.3 ± 0.8 | addition |